Computed reactions, easiest found (gas phase, electronic energies; reactants and products apart; closed-shell steps only; from a machine-learned potential)

# C=CO[C@@](O)([C@@H](O)F)[C@@H](C)Br
* CC=O.C[C@@H](Br)C(=O)[C@@H](O)F, ΔE -0.7 ± 0.8 kcal/mol, activation energy 31.6 ± 0.8 kcal/mol
* C=CO[C@@](O)(C=O)[C@@H](C)Br.F, ΔE +14.0 ± 0.8 kcal/mol, activation energy 48.1 ± 0.8 kcal/mol
* C=CO.C[C@@H](Br)C(=O)[C@@H](O)F, ΔE +8.6 ± 0.8 kcal/mol, activation energy 50.9 ± 0.8 kcal/mol
* Br.C=CO[C@](O)(C=C)[C@@H](O)F, ΔE +23.4 ± 0.8 kcal/mol, activation energy 52.4 ± 0.8 kcal/mol
* C[C@@H]1O[C@@H](F)[C@@](O)([C@@H](C)Br)O1, ΔE -19.0 ± 0.8 kcal/mol, activation energy 53.1 ± 0.8 kcal/mol
* CC(Br)/C(O)=C(\O)F.CC=O, ΔE +14.2 ± 0.8 kcal/mol, activation energy 59.3 ± 0.8 kcal/mol

* * *

# C=CC#N.C=NOC(=O)F
* O=C(F)ON1CC=C=NC1, ΔE +27.1 ± 0.7 kcal/mol, activation energy 39.1 ± 0.7 kcal/mol
* C=C=C=NCNOC(=O)F, ΔE +25.3 ± 0.7 kcal/mol, activation energy 46.6 ± 0.7 kcal/mol
* C=NOC1(F)N=C=CCO1, ΔE +45.3 ± 0.7 kcal/mol, activation energy 55.8 ± 0.7 kcal/mol
* C=C=C=NC(O)(F)ON=C, ΔE +34.6 ± 0.7 kcal/mol, activation energy 56.3 ± 0.7 kcal/mol
* C=C/C(=N/CN=O)C(=O)F, ΔE +14.5 ± 0.7 kcal/mol, activation energy 62.5 ± 0.7 kcal/mol
* C#C.N#CCNOC(=O)F, ΔE +26.5 ± 0.7 kcal/mol, activation energy 71.6 ± 2.1 kcal/mol

* * *

# C[C@@H]1[C@H]2O[C]N12
* [C-]#[N+]C(C)C=O, ΔE -69.9 ± 0.4 kcal/mol, activation energy 13.0 ± 0.4 kcal/mol
* CC1C=N1.[C-]#[O+], ΔE -50.4 ± 0.4 kcal/mol, activation energy 32.8 ± 2.0 kcal/mol

* * *

# C=COC=O.ON1OCCO1
* C=COC(O)ON1OCCO1, ΔE -4.4 ± 0.8 kcal/mol, activation energy 39.0 ± 0.8 kcal/mol

* * *

# C#CC(=C)SN.N=C(Br)OCO
* C=C(OCOC(=N)Br)C(=C)SN, ΔE -23.8 ± 0.8 kcal/mol, activation energy 56.6 ± 0.8 kcal/mol
* C=C(/C=C/OCOC(=N)Br)SN, ΔE -25.2 ± 0.8 kcal/mol, activation energy 57.3 ± 0.8 kcal/mol

* * *

# C=CC(C=O)OCCl
* C/C=C/C=O.O=CCl, ΔE -6.2 ± 0.6 kcal/mol, activation energy 43.8 ± 0.6 kcal/mol
* C/C=C\C=O.O=CCl, ΔE -3.6 ± 0.6 kcal/mol, activation energy 44.9 ± 0.6 kcal/mol
* C=C/C=C\O.O=CCl, ΔE +3.6 ± 0.6 kcal/mol, activation energy 56.6 ± 0.6 kcal/mol
* O=CC/C=C/OCCl, ΔE -1.8 ± 0.6 kcal/mol, activation energy 64.7 ± 0.6 kcal/mol
* ClCOC1C=CCO1, ΔE -8.5 ± 0.6 kcal/mol, activation energy 65.2 ± 2.1 kcal/mol
* C=O.O=C/C=C/CCl, ΔE +8.4 ± 0.6 kcal/mol, activation energy 67.7 ± 0.6 kcal/mol
* C=C/C(=C\O)OCCl, ΔE +6.4 ± 0.6 kcal/mol, activation energy 72.1 ± 0.6 kcal/mol
* C=CC=C=O.OCCl, ΔE +10.1 ± 0.6 kcal/mol, activation energy 84.2 ± 2.1 kcal/mol